Lowest calculated barriers found (gas phase, no zero-point energy; reactants and products apart; closed-shell steps only)

Reactant: CCc1cnco1
Product: CCc1c[nH+][c-]o1
Barrier: 309 ± 2 kJ/mol
Reaction energy: 124 ± 2 kJ/mol

Reactant: CCc1cnco1
Product: CCC1C#[N+][CH-]O1
Barrier: 324 ± 2 kJ/mol
Reaction energy: 279 ± 2 kJ/mol

Reactant: CCc1cnco1
Product: CCC=C=NC=O
Barrier: 356 ± 2 kJ/mol
Reaction energy: 122 ± 2 kJ/mol

Reactant: CCc1cnco1
Product: C1=NCOC12CC2
Barrier: 358 ± 2 kJ/mol
Reaction energy: 135 ± 2 kJ/mol

Reactant: CCc1cnco1
Product: C/C=C1\C=NCO1
Barrier: 375 ± 2 kJ/mol
Reaction energy: 71 ± 2 kJ/mol

Reactant: CCc1cnco1
Product: C/C=C1/C=NCO1
Barrier: 379 ± 2 kJ/mol
Reaction energy: 64 ± 2 kJ/mol

Reactant: CCc1cnco1
Product: CCc1[c-][nH+]co1
Barrier: 385 ± 2 kJ/mol
Reaction energy: 204 ± 2 kJ/mol

Reactant: CCc1cnco1
Product: C1=NCC2(CC2)O1
Barrier: 397 ± 9 kJ/mol
Reaction energy: 108 ± 2 kJ/mol

* * *

Reactant: CC1=CSC1.N=C(C=C=O)N=O
Product: C[C@]12CS[C@H]1[C@H]1C(=N)N2OC1=O
Barrier: 13 ± 4 kJ/mol
Reaction energy: -255 ± 4 kJ/mol

Reactant: CC1=CSC1.N=C(C=C=O)N=O
Product: C[C@]12CS[C@H]1NC1=NOC(=O)[C@H]12
Barrier: 70 ± 9 kJ/mol
Reaction energy: -302 ± 4 kJ/mol

* * *

Reactant: C#C/C(BC)=C(\N)Br
Product: C=C=C(BC)C(=N)Br
Barrier: 171 ± 2 kJ/mol
Reaction energy: 1 ± 2 kJ/mol

Reactant: C#C/C(BC)=C(\N)Br
Product: Br.C#CC(BC)=C=N
Barrier: 192 ± 3 kJ/mol
Reaction energy: 107 ± 3 kJ/mol

* * *

Reactant: O=C=C1NC1=O.OCS
Product: C=O.O=C=CN=C=O.S
Barrier: 111 ± 3 kJ/mol
Reaction energy: -107 ± 3 kJ/mol

* * *

Reactant: C#C[C@H]1O[C@@H]1O.C/C=N/C=N/N
Product: C#CC(O)C=O.C/C=N/C=N/N
Barrier: 71 ± 4 kJ/mol
Reaction energy: -65 ± 4 kJ/mol

Reactant: C#C[C@H]1O[C@@H]1O.C/C=N/C=N/N
Product: C[C@@H]1[C@@H](O)OC=C=CN1/C=N/N
Barrier: 207 ± 4 kJ/mol
Reaction energy: -130 ± 4 kJ/mol

* * *

Reactant: CO[C@](C)(O)[C@@](C)(O)OO
Product: COC(C)(O)C(C)=O.OO
Barrier: 184 ± 2 kJ/mol
Reaction energy: 54 ± 2 kJ/mol

Reactant: CO[C@](C)(O)[C@@](C)(O)OO
Product: CC(=O)C(C)(O)OO.CO
Barrier: 197 ± 2 kJ/mol
Reaction energy: 43 ± 2 kJ/mol

Reactant: CO[C@](C)(O)[C@@](C)(O)OO
Product: C.COC(=O)C(C)(O)OO
Barrier: 349 ± 2 kJ/mol
Reaction energy: -19 ± 2 kJ/mol

Reactant: CO[C@](C)(O)[C@@](C)(O)OO
Product: CC(O)OO.COC(C)=O
Barrier: 349 ± 2 kJ/mol
Reaction energy: -8 ± 2 kJ/mol

* * *

Reactant: C1=NOC=NS1.N#CC1(P)CC1
Product: N#CC1(P/C=N\S/C=N\O)CC1
Barrier: 266 ± 4 kJ/mol
Reaction energy: -56 ± 4 kJ/mol

* * *

Reactant: CC[C@](C)(N)[C@H]1CS1
Product: CCC(C)(N)/C=C/S
Barrier: 249 ± 9 kJ/mol
Reaction energy: 20 ± 2 kJ/mol

Reactant: CC[C@](C)(N)[C@H]1CS1
Product: CCC(C)(N)/C=C\S
Barrier: 257 ± 9 kJ/mol
Reaction energy: 23 ± 2 kJ/mol

Reactant: CC[C@](C)(N)[C@H]1CS1
Product: C=C(S)C(C)(N)CC
Barrier: 258 ± 9 kJ/mol
Reaction energy: 20 ± 2 kJ/mol

Reactant: CC[C@](C)(N)[C@H]1CS1
Product: C=CS.CCC(C)=N
Barrier: 267 ± 9 kJ/mol
Reaction energy: 91 ± 2 kJ/mol

Reactant: CC[C@](C)(N)[C@H]1CS1
Product: CCC(C)([NH3+])[C-]1CS1
Barrier: 290 ± 2 kJ/mol
Reaction energy: 269 ± 2 kJ/mol

Reactant: CC[C@](C)(N)[C@H]1CS1
Product: C/C=C(\C)C1CS1.N
Barrier: 312 ± 2 kJ/mol
Reaction energy: 71 ± 2 kJ/mol

Reactant: CC[C@](C)(N)[C@H]1CS1
Product: CC.CC(=N)C1CS1
Barrier: 442 ± 2 kJ/mol
Reaction energy: 72 ± 2 kJ/mol

* * *

Reactant: Cc1cnco1
Product: [C-]#[N+]/C=C(/C)O
Barrier: 283 ± 2 kJ/mol
Reaction energy: 112 ± 2 kJ/mol

Reactant: Cc1cnco1
Product: CC1[C]N=CO1
Barrier: 325 ± 2 kJ/mol
Reaction energy: 281 ± 2 kJ/mol

Reactant: Cc1cnco1
Product: CC1C#[N+][CH-]O1
Barrier: 325 ± 2 kJ/mol
Reaction energy: 281 ± 2 kJ/mol

Reactant: Cc1cnco1
Product: C=C=C/N=C\O
Barrier: 352 ± 2 kJ/mol
Reaction energy: 172 ± 2 kJ/mol

Reactant: Cc1cnco1
Product: C1=N[C@H]2C[C@H]2O1
Barrier: 358 ± 9 kJ/mol
Reaction energy: 115 ± 2 kJ/mol

Reactant: Cc1cnco1
Product: CC=C=NC=O
Barrier: 361 ± 2 kJ/mol
Reaction energy: 126 ± 2 kJ/mol

Reactant: Cc1cnco1
Product: C=C1C=NCO1
Barrier: 388 ± 2 kJ/mol
Reaction energy: 75 ± 2 kJ/mol

* * *

Reactant: OC=C=C1CCOC1
Product: O=C/C=C1\CCOC1
Barrier: 197 ± 1 kJ/mol
Reaction energy: -103 ± 1 kJ/mol

Reactant: OC=C=C1CCOC1
Product: C#CC1=CCOC1.O
Barrier: 298 ± 1 kJ/mol
Reaction energy: 46 ± 1 kJ/mol

Reactant: OC=C=C1CCOC1
Product: C#CC1=COCC1.O
Barrier: 300 ± 1 kJ/mol
Reaction energy: 28 ± 1 kJ/mol

Reactant: OC=C=C1CCOC1
Product: C=C(/C=C/O)CC=O
Barrier: 305 ± 8 kJ/mol
Reaction energy: -87 ± 1 kJ/mol

Reactant: OC=C=C1CCOC1
Product: COCCC#CC=O
Barrier: 312 ± 9 kJ/mol
Reaction energy: 40 ± 1 kJ/mol

Reactant: OC=C=C1CCOC1
Product: CCOCC#CC=O
Barrier: 331 ± 1 kJ/mol
Reaction energy: 45 ± 1 kJ/mol

Reactant: OC=C=C1CCOC1
Product: CCC(=C=CO)C=O
Barrier: 368 ± 8 kJ/mol
Reaction energy: -32 ± 1 kJ/mol

* * *

Reactant: CC1CCN=N1.S=C1N=CCN1
Product: CC1CCN(SC2=NCC=N2)N1
Barrier: 67 ± 4 kJ/mol
Reaction energy: 11 ± 4 kJ/mol

Reactant: CC1CCN=N1.S=C1N=CCN1
Product: CC1=NN(C2CNC(=S)N2)CC1
Barrier: 123 ± 4 kJ/mol
Reaction energy: -147 ± 4 kJ/mol

* * *

Reactant: C#CCC(C)P(=O)(OC)OC
Product: C=C=C.C=CP(=O)(OC)OC
Barrier: 267 ± 3 kJ/mol
Reaction energy: 109 ± 3 kJ/mol

Reactant: C#CCC(C)P(=O)(OC)OC
Product: C#CCC(C)=P(O)(OC)OC
Barrier: 289 ± 3 kJ/mol
Reaction energy: 188 ± 3 kJ/mol

Reactant: C#CCC(C)P(=O)(OC)OC
Product: C/C=C1/CC(C)P(=O)(OC)O1
Barrier: 336 ± 3 kJ/mol
Reaction energy: -147 ± 3 kJ/mol

Reactant: C#CCC(C)P(=O)(OC)OC
Product: COP1(=O)OCC=CCC1C
Barrier: 388 ± 3 kJ/mol
Reaction energy: -128 ± 3 kJ/mol

Reactant: C#CCC(C)P(=O)(OC)OC
Product: C#CCC(C)[PH](=O)OC.C=O
Barrier: 416 ± 3 kJ/mol
Reaction energy: 193 ± 3 kJ/mol

Reactant: C#CCC(C)P(=O)(OC)OC
Product: COP1(OC)=C(C)CC=CO1
Barrier: 436 ± 4 kJ/mol
Reaction energy: 99 ± 3 kJ/mol